Computed reactions, easiest found (electronic energies, gas phase; reactants and products apart; closed-shell steps only; from a machine-learned potential)

C/C=C(/C=N\C1CC1)SC
1. C=C/C=N\C/C(=C/C)SC; reaction energy -0.18 ± 0.03 eV, barrier 2.20 ± 0.09 eV

* * *

CSN=C=O.O=CNNCO
1. CSNC(=O)O/C=N\NCO; reaction energy -0.59 ± 0.03 eV, barrier 1.94 ± 0.03 eV  (addition)
2. CS/N=C(/O)N(C=O)NCO; reaction energy -0.36 ± 0.03 eV, barrier 2.17 ± 0.03 eV  (addition)
3. CS/N=C(/O)C(O)NNC=O; reaction energy -0.40 ± 0.03 eV, barrier 3.79 ± 0.03 eV  (addition)

* * *

CN1C=C(F)NCC1
1. C/N=C/C(=N)F.C=C; reaction energy 0.84 ± 0.03 eV, barrier 2.34 ± 0.03 eV  (retro-[4+2] cycloaddition)
2. CN1[C]C(F)NCC1; reaction energy 1.19 ± 0.02 eV, barrier 2.53 ± 0.02 eV  ([1,2] hydrogen shift)
3. CN1C=C=NCC1.F; reaction energy 1.94 ± 0.03 eV, barrier 3.27 ± 0.02 eV  (loss of hydrogen fluoride)

* * *

C=CC(CCNC)ON
1. CN1CCC(ON)CC1; reaction energy -0.90 ± 0.03 eV, barrier 2.32 ± 0.03 eV
2. C=CC(C=C)ON.CN; reaction energy 0.85 ± 0.03 eV, barrier 2.91 ± 0.03 eV  (loss of methylamine)

* * *

C/C(=C/F)CCl.CN(S)C1=CN(Br)O1
1. CN(SC(C)(CF)CCl)C1=CN(Br)O1; reaction energy -1.10 ± 0.04 eV, barrier 1.49 ± 0.04 eV  (addition)

* * *

FC(Cl)c1ccc(Cl)cc1
1. FC=C1C=CC(Cl)(Cl)C=C1; reaction energy 1.23 ± 0.03 eV, barrier 2.91 ± 0.09 eV  ([1,5] shift of a group)
2. FC(Cl)=C1C=CC(Cl)C=C1; reaction energy 1.19 ± 0.03 eV, barrier 4.30 ± 0.03 eV  ([1,5] hydrogen shift)

* * *

C=C=C(C)CSC(=N)CC
1. C=CC1(C)CS/C(=C/C)N1; reaction energy -0.79 ± 0.03 eV, barrier 2.16 ± 0.03 eV
2. C=C1CC1(C)NC(=S)CC; reaction energy 0.01 ± 0.03 eV, barrier 3.12 ± 0.03 eV
3. C=C=C(C)CS.CC=C=N; reaction energy 1.59 ± 0.03 eV, barrier 3.30 ± 0.03 eV

* * *

CCC(Cl)(Br)C(C)C
1. Br.CCC(Cl)=C(C)C; reaction energy 0.74 ± 0.03 eV, barrier 2.05 ± 0.02 eV  (loss of hydrogen bromide)
2. Br.C/C=C(/Cl)C(C)C; reaction energy 0.80 ± 0.03 eV, barrier 2.25 ± 0.02 eV  (loss of hydrogen bromide)
3. C/C=C(/Br)C(C)C.Cl; reaction energy 0.74 ± 0.02 eV, barrier 2.28 ± 0.02 eV  (loss of hydrogen chloride)
4. CCC(Br)=C(C)C.Cl; reaction energy 0.69 ± 0.02 eV, barrier 2.30 ± 0.02 eV  (loss of hydrogen chloride)
5. CC[C@](C)(Cl)[C@H](C)Br; reaction energy -0.16 ± 0.02 eV, barrier 2.84 ± 0.03 eV
6. CC(C)C(C)(Cl)CBr; reaction energy -0.06 ± 0.02 eV, barrier 2.99 ± 0.03 eV
7. CC[C@](C)(Br)[C@H](C)Cl; reaction energy -0.16 ± 0.02 eV, barrier 3.09 ± 0.02 eV